Calculated reactions and barriers (gas phase, electronic energies; from a machine-learned potential, ±0.016 eV)

reactant: C(/O[C:2]#[CH:1])=C(\C1CC1)[OH:3]
product: C1=C(C2CC2)[O:3][C:2](=[CH2:1])O1
bonds: broken O3-H4; formed C1-H4, C2-O3
reaction energy: -1.75 eV
barrier: 1.66 eV